Computed reactant, transition state and product (gas phase, no zero-point energy; machine-learned potential, ±0.6 kcal/mol)

CP(C)C(CF)C(N)(N)F → CP(C)C(CF)C(=N)N.F (loss of hydrogen fluoride)

Reactant (Å):
C 2.00 -1.70 -0.28
P 1.18 -0.14 -0.80
C 0.31 -0.80 -2.28
C -0.25 -0.06 0.40
C 0.17 -0.41 1.82
F 0.16 -1.79 1.98
C -0.90 1.33 0.39
N -0.89 1.94 -0.89
N -2.24 1.27 0.86
F -0.11 2.13 1.29
H 2.51 -1.57 0.68
H 2.76 -1.92 -1.03
H 1.31 -2.53 -0.20
H 1.04 -1.02 -3.05
H -0.25 -1.71 -2.04
H -0.39 -0.05 -2.65
H -1.01 -0.77 0.09
H -0.52 -0.00 2.56
H 1.17 -0.06 2.05
H -1.52 2.73 -0.93
H 0.05 2.26 -1.11
H -2.58 2.20 1.06
H -2.31 0.73 1.71

Transition state (Å), 26.3 kcal/mol above it:
C 1.89 -1.78 -0.35
P 1.17 -0.17 -0.88
C 0.18 -0.78 -2.30
C -0.20 -0.08 0.38
C 0.32 -0.18 1.82
F 0.25 -1.52 2.21
C -1.08 1.12 0.19
N -0.77 2.09 -0.67
N -2.28 1.06 0.74
F 0.53 2.27 1.32
H 2.43 -1.66 0.59
H 2.60 -2.08 -1.11
H 1.13 -2.55 -0.23
H 0.86 -1.05 -3.11
H -0.42 -1.65 -2.04
H -0.47 0.01 -2.67
H -0.85 -0.95 0.23
H -0.29 0.40 2.51
H 1.34 0.16 1.91
H -1.44 2.85 -0.71
H 0.16 2.41 -0.33
H -2.87 1.88 0.78
H -2.51 0.29 1.34

Product (Å), at -6.1 kcal/mol:
C 1.51 -2.18 -0.38
P 1.07 -0.45 -0.78
C -0.10 -0.79 -2.15
C -0.17 -0.11 0.58
C 0.53 0.23 1.89
F 1.16 -0.91 2.38
C -1.07 1.02 0.18
N -0.62 2.22 0.15
N -2.33 0.66 -0.19
F 1.67 3.20 0.93
H 2.15 -2.21 0.50
H 2.06 -2.60 -1.22
H 0.63 -2.80 -0.19
H 0.46 -1.19 -2.99
H -0.87 -1.52 -1.88
H -0.59 0.13 -2.48
H -0.77 -1.01 0.74
H -0.19 0.55 2.65
H 1.28 1.01 1.76
H -1.31 2.89 -0.15
H 0.85 2.84 0.60
H -3.02 1.37 -0.36
H -2.67 -0.26 0.03

Bond lengths, start to saddle to product (Å; atoms in order): C7–F10 1.44, 2.28, 3.58; N8–H21 1.01, 1.04, 1.66; F10–H21 2.41, 1.70, 0.95


C[SiH2]C(O)(O)[SiH](C)Cl → C[SiH2][C@@H](O)[Si@](C)(O)Cl

Reactant (Å):
C 1.87 -1.39 -1.80
Si 1.09 0.15 -1.11
C -0.50 -0.33 -0.17
O -0.21 -1.28 0.86
O -1.36 -0.89 -1.15
Si -1.32 1.13 0.73
C -0.48 1.55 2.31
Cl -3.25 0.51 1.09
H 2.76 -1.15 -2.37
H 1.16 -1.90 -2.46
H 2.16 -2.08 -1.01
H 1.98 0.82 -0.14
H 0.75 1.11 -2.18
H 0.16 -2.06 0.43
H -2.23 -1.00 -0.76
H -1.41 2.27 -0.20
H -0.43 0.68 2.96
H -1.00 2.35 2.83
H 0.54 1.88 2.11

Transition state (Å), 34.0 kcal/mol above it:
C 1.89 -1.48 -1.71
Si 1.27 0.25 -1.46
C -0.52 0.13 -0.80
O -0.38 -0.98 1.31
O -1.36 -0.39 -1.63
Si -1.14 0.56 0.96
C -0.33 1.44 2.40
Cl -3.12 -0.26 0.92
H 2.91 -1.47 -2.07
H 1.27 -2.01 -2.43
H 1.86 -2.02 -0.76
H 2.02 1.00 -0.44
H 1.21 1.02 -2.72
H -0.95 -1.75 1.30
H -2.24 -0.45 -1.19
H -1.66 1.86 0.31
H -0.15 0.79 3.25
H -0.92 2.31 2.69
H 0.64 1.81 2.05

Product (Å), at -44.0 kcal/mol:
C 1.76 -1.13 -1.46
Si 1.06 0.58 -1.31
C -0.73 0.53 -0.70
O -0.28 -1.48 1.33
O -1.42 -0.40 -1.58
Si -0.95 -0.02 1.07
C -0.29 1.14 2.34
Cl -3.01 -0.17 1.29
H 2.74 -1.11 -1.93
H 1.10 -1.75 -2.06
H 1.87 -1.59 -0.48
H 1.82 1.40 -0.34
H 1.08 1.27 -2.62
H -0.52 -2.18 0.73
H -2.35 -0.39 -1.33
H -1.13 1.54 -0.82
H -0.52 0.76 3.34
H -0.73 2.13 2.24
H 0.79 1.23 2.25

Changing bonds at start, saddle and product (Å; atoms numbered as listed): C3–O4 1.43, 2.39, 2.89; Si6–H16 1.47, 1.55, 2.45; C3–H16 2.75, 2.35, 1.10; O4–Si6 2.66, 1.75, 1.63